Computed activation energies (electronic energies, gas phase; relative to separate molecules; machine-learned potential, ±0.03 eV)

Start: C=CC(C)(C)P12=CC1N2C
- C=CC(C)(C)/P=C/C=N/C: barrier 1.06 eV
- C=CC(=C)C.CN1CC=P1: barrier 2.26 eV
- C=C=C(C)C.CN1CC=P1: barrier 2.85 eV

* * *

Start: CC1(C=O)CCCC1=S
- C[C@@]12CCC=C1S[C@@H]2O: barrier 2.09 eV
- C=CCC(=S)/C(C)=C\O: barrier 2.91 eV
- C=C1CCCC1=S.C=O: barrier 2.95 eV  (loss of formaldehyde)
- C/C(C=O)=C\CCC=S: barrier 3.17 eV
- C/C(C=O)=C/CCC=S: barrier 3.24 eV

* * *

Start: C/N=C(\CN)C(=N)O
- C/N=C(\CN)C(N)=O: barrier 1.51 eV  ([1,3] hydrogen shift)
- CNC1(CN)N=C1O: barrier 1.87 eV
- C=NC(=C)C(=N)O.N: barrier 1.96 eV  (loss of ammonia)
- C/N=C1\CNC1(N)O: barrier 2.83 eV
- C=N.CN=C=C(N)O: barrier 2.86 eV

* * *

Start: C#CSCO.CCC([SiH3])S
- CCC([SiH3])SC[C]SCO: barrier 1.40 eV  (addition)
- C#CSCO[SiH2]C(S)CC.[H][H]: barrier 1.74 eV
- C#CSC.CCC(S)[SiH2]O: barrier 2.84 eV
- C#CS[C@@H](O)[SiH2][C@@H](S)CC.[H][H]: barrier 3.38 eV